Loss of hydrogen fluoride: 25 computed examples (electronic energies, gas phase; relative to separate molecules; products apart, ions in contact; closed-shell steps only)

(barrier, reaction energy; kcal/mol)
F[B-](F)(F)[NH2+]C1CN1 → F.NC1(B(F)F)CN1: 95 ± 1, 54 ± 1
FCC1C=COC=C1 → C=C1C=COC=C1.F: 61 ± 1, 2 ± 1
COCC(F)C(C)=O → CO/C=C/C(C)=O.F: 65 ± 1, 3 ± 1
O=P(O)(O)CCCCF → C=CCCP(=O)(O)O.F: 63 ± 1, 12 ± 1
C[C@@]1(F)C(=O)CN[C@H]1N → C=C1C(=O)CNC1N.F: 64 ± 1, 12 ± 1
CC(C)=C=C(C)/N=C\F → F.[C-]#[N+]C(C)=C=C(C)C: 51 ± 1, 16 ± 1
F/C=N\CF → C#[N+][CH-]F.F: 73 ± 1, 53 ± 1
C[C@@]1(F)C(=O)CN[C@H]1N → CC1=C(N)NCC1=O.F: 60 ± 1, -10 ± 1
CCN(C)C(N)(O)F → CCN(C)C(N)=O.F: 12 ± 1, -10 ± 1
CP(C)/C=N\CC(F)F → CP(C)/C=N\C=C\F.F: 67 ± 1, 19 ± 1
CCC/C(Br)=C(\F)C(C)C → CCCC(Br)=C=C(C)C.F: 73 ± 1, 23 ± 1
C[C+]1CCC(C(F)F)C1 → CC1=C[C+](CF)CC1.F: 52 ± 1, -10 ± 1
C[BH-](C)C(C#[O+])CF → C=C(C#[O+])[BH-](C)C.F: 60 ± 1, 18 ± 1
CCCCCC(C)CF → C=C(C)CCCCC.F: 63 ± 1, 11 ± 1
C=NCC(F)(F)F → C=NC=C(F)F.F: 74 ± 1, 29 ± 1
CC(F)/C=N/CO → C=C/C=N/CO.F: 61 ± 1, 11 ± 1
FC(F)C/N=C/C(F)(F)F → F.F/C=C/N=C/C(F)(F)F: 68 ± 1, 19 ± 1
C=NCC(F)F → C=N/C=C/F.F: 68 ± 1, 19 ± 1
F[B-](F)(F)[NH2+]C1CN1 → F.FB(F)NC1CN1: 43 ± 1, 30 ± 1
C/N=C/C(F)(F)F.C=CN(C)C → C=C[N+](=C)C.C[N-]C=C(F)F.F: 80 ± 2, 66 ± 2
CCC(F)=C=C(O)O → CCC#CC(=O)O.F: 16 ± 1, -13 ± 1
C=C(Br)/C(OC1=CC1)=C(\N)F → C=C(Br)C(=C=N)OC1=CC1.F: 65 ± 1, 22 ± 1
C[C@@H](NO)[C@H](F)CO → C/C(=C\CO)NO.F: 67 ± 1, 13 ± 1
CCO[C@@H](C)[C@@](F)(Br)CC → C/C=C(/Br)C(C)OCC.F: 67 ± 1, 15 ± 1
COCNC(=O)F → F.O=C1COCN1: 82 ± 1, 10 ± 1